Loss of acetaldehyde, calculated barrier (gas phase, no zero-point energy; closed-shell steps only; from a machine-learned potential, ±0.6 kcal/mol)

barrier in kcal/mol
CC(O)OC(O)=S | CC=O.OC(O)=S | 47
C[C@@H](/N=C(\F)CO)[C@H](C)O | C/C=N/C(F)CO.CC=O | 57
C/C=C/OC(C)OC(N)=S | C/C=C/SC(N)=O.CC=O | 59
CCOCC(=O)C(C)OC=O | C=C(O)C(C)OC=O.CC=O | 60
CCOCC(=O)C(C)(O)Br | C=C(O)C(C)(O)Br.CC=O | 60
CCNC(C)OC | CC=O.CCNC | 71
CS/C=C(/C)C(C)O | C/C=C/SC.CC=O | 77
C=NC1(C)OCCO1 | C=NC(C)=O.CC=O | 83
C=C[C@@H]([C@@H](C)CCC)[C@H](C)O | C=CCC(C)CCC.CC=O | 88
CC[C@H]([C@H](C)O)[C@H](C)SC | CC=O.CCCC(C)SC | 94